Isomers by computed energy, kJ/mol (gas phase, no zero-point energy; best shapes found)

| isomer | energy |
|---|---|
| CCCC([O-])CC(=O)OC | 0 |
| CCCC([O-])(CC=O)OC | 7 ± 2 |
| CCCC(O)(/C=C/[O-])OC | 21 ± 2 |
| CCCC(O)(C[C-]=O)OC | 116 ± 2 |
| [CH2-]C(CCC)(OC)OC=O | 124 ± 2 |
| CC[CH-]C(O)(CC=O)OC | 167 ± 2 |

| isomer | energy |
|---|---|
| C#CCC([O-])(CP(C)C)OC | 0 |
| COC1(CP(C)C)C[C-]=CO1 | 55 ± 3 |
| [CH-]=C=CC(O)(CP(C)C)OC | 56 ± 3 |
| C#CCC(O)(CP([CH2-])C)OC | 98 ± 3 |

| isomer | energy |
|---|---|
| C=C/C=C/CC=N | 0 |
| C=C=CC(C)C=N | 59 ± 2 |
| C#C/C=C/C(C)N | 72 ± 2 |
| C#C/C=C/CCN | 79 ± 2 |
| C=C=C[C@@H]1C[C@@H]1N | 106 ± 2 |
| C=C1[CH-][C@@H]2C[C@@H]2[NH2+]1 | 230 ± 2 |

| isomer | energy |
|---|---|
| C[C@@H](CO)[C@@H](C)C(=O)O | 0 |
| C[C@H](C(=O)O)[C@@H](C)CO | 5 ± 2 |
| CC(=C(O)O)C(C)CO | 91 ± 2 |

| isomer | energy |
|---|---|
| C/C=C(C)\C(N)=N\N | 0 |
| C/C=C\C(=N)N(C)N | 47 ± 2 |
| CC=C=C(N)N(C)N | 149 ± 2 |
| CC=C=C([NH-])[NH+](C)N | 286 ± 2 |

| isomer | energy |
|---|---|
| C[C@H]1[N-]C(C#[S+])=N[C@H]1O | 0 |
| CC(C=O)N1N=C1C=S | 37 ± 9 |
| C=CC(O)N1N=C1C=S | 76 ± 9 |
| C[C@@H]1[C@H](O)N2C(=C=S)N12 | 111 ± 9 |